[R]c1ccc[nH]1 with hydrogen chloride (addition): calculated barriers against R (gas phase, no zero-point energy; relative to separate molecules; lowest routes found; machine-learned potential)

R = trimethylsilyl: C[Si](C)(C)c1ccc[nH]1.Cl → C[Si](C)(C)C1(Cl)CC=CN1

| R | barrier (kcal/mol) | reaction energy (kcal/mol) |
|---|---|---|
| tert-butyl | 18.2 ± 0.7 | +2.6 ± 0.7 |
| cyclopropyl | 19.3 ± 0.6 | +2.1 ± 0.6 |
| methylthio | 19.5 ± 0.6 | +5.6 ± 0.6 |
| methoxymethyl | 19.9 ± 0.6 | +3.7 ± 0.6 |
| trimethylsilyl | 20.1 ± 0.7 | +6.1 ± 0.7 |
| 4-methoxyphenyl | 21.0 ± 1.0 | +6.4 ± 1.0 |
| carboxymethyl | 22.7 ± 0.7 | +2.4 ± 0.7 |
| 2-thienyl | 23.4 ± 0.8 | +6.2 ± 0.8 |
| 2-hydroxyethyl | 24.9 ± 0.6 | +3.8 ± 0.6 |
| fluoro | 25.7 ± 0.5 | -4.7 ± 0.5 |
| 4-cyanophenyl | 27.5 ± 1.0 | +7.2 ± 1.0 |
| bromo | 29.5 ± 0.5 | +3.4 ± 0.5 |
| acetyl | 34.0 ± 0.6 | +12.2 ± 0.6 |
| cyano | 38.6 ± 0.6 | +11.7 ± 0.6 |